Calculated reaction energies (electronic energies, gas phase; products apart; closed-shell steps only; machine-learned potential, ±0.6 kcal/mol)

Reactions of CS(=O)(=O)C(CO)CBr
  CS1(=O)(O)OCC1CBr   ΔE = 44.1 kcal/mol
  C=O.CS(=O)(O)=CCBr   ΔE = 61.9 kcal/mol  (loss of formaldehyde)
  C=C(CBr)S(C)(=O)=O.O   ΔE = 13.9 kcal/mol  (loss of water)
  CS(=O)(O)=C(CO)CBr   ΔE = 39.8 kcal/mol  ([1,3] hydrogen shift)
  Br.C=C(CO)S(C)(=O)=O   ΔE = 22.5 kcal/mol  (loss of hydrogen bromide)
  C=S(=O)(O)C(CO)CBr   ΔE = 47.0 kcal/mol  ([1,3] hydrogen shift)